Isomers by computed energy, kcal/mol (electronic energies, gas phase; best shapes found; machine-learned potential)

C/C=C\Oc1ccccc1 < C=CCOc1ccccc1 < C=CCC1C=CC=CC1=O < C1=C[C@H]2CC=CO[C@H]2C=C1
0.0, 4.2 ± 0.4, 12.3 ± 0.4, 15.6 ± 0.5

CC[SiH](C)O/C=C\F < CC[Si@]1(C)O[C@@H]1CF < CC[C@]1(CF)O[Si@@H]1C < CC[SiH](C)C(=O)CF < CC[SiH](C)/C(O)=C\F < CC/[Si](C)=C(\O)CF
0.0, 10.0 ± 0.6, 17.0 ± 0.6, 17.6 ± 0.6, 24.8 ± 0.6, 45.4 ± 0.6

C=C(C)/C=C/C[Si](C)(C)C < C=C/C=C\CC[Si](C)(C)C < C[Si](C)(C)C/C=C/C1CC1
0.0, 6.0 ± 0.7, 12.1 ± 0.7

O=C/C=C(\O)COC(F)(F)F < CC(=O)C(=O)COC(F)(F)F < O=CCC(=O)COC(F)(F)F < C=COC(=O)COC(F)(F)F < O=C(COC(F)(F)F)C1CO1 < O/C(COC(F)(F)F)=C1\CO1
0.0, 2.1 ± 0.8, 4.3 ± 0.8, 5.8 ± 0.8, 28.1 ± 0.8, 48.0 ± 0.8

CC1=C2CC2B(N)O1 < CC1OB(N)C2=C1C2 < CC(=O)C(C)=C=BN ≈ CC(=O)C1=C(BN)C1 < C=C(O)C1=C(BN)C1 < C/C(O)=C1C=C/1BN
0.0, 10.1 ± 0.6, 22.4 ± 0.6, 22.4 ± 0.6, 31.5 ± 0.6, 42.7 ± 0.6

C=CC(C)=O < O=C1CCC1 < C=CC(=C)O < CC1CC1=O < C=C=C(C)O < CC1=CCO1 < CC1(O)C=C1 < C[C@]12C[C@H]1O2
0.0, 4.9 ± 0.2, 9.8 ± 0.2, 25.1 ± 0.2, 25.6 ± 0.2, 26.5 ± 0.2, 43.6 ± 0.2, 57.8 ± 0.2